Easiest reactions found, calculated (electronic energies, gas phase; products apart; closed-shell steps only; machine-learned potential, ±3 kJ/mol)

Reactions of CSC(CS)OC(C)=O

| product | barrier (kJ/mol) | reaction energy (kJ/mol) |
|---|---|---|
| CS[C@@H]1CS[C@@](C)(O)O1 | 172 | 27 |
| CC(=O)O.CS/C=C/S | 185 | 57 |
| CSC(O)CSC(C)=O | 212 | 14 |
| C=C(O)OC(CS)SC | 320 | 118 |
| C[C@@]1(O)CS[C@@H](CS)O1 | 337 | 14 |
| C.CSC1CSC(=O)O1 | 358 | 16 |
| C=S.CSCOC(C)=O | 473 | 122 |

Reactions of CC(=O)OC(CF)c1ccncc1

| product | barrier (kJ/mol) | reaction energy (kJ/mol) |
|---|---|---|
| CC(=O)O.F/C=C/c1ccncc1 | 232 | 55 |
| C=C(OC(C)=O)c1ccncc1.F | 277 | 48 |
| C=C(O)OC(CF)c1ccncc1 | 317 | 109 |
| C=C1O[C@@H](CF)[C@@H]2C=CN=C[C@H]2O1 | 410 | 224 |

Reactions of CC(=O)CC(CCl)OC(C)=O

| product | barrier (kJ/mol) | reaction energy (kJ/mol) |
|---|---|---|
| CC(=O)/C=C/CCl.CC(=O)O | 201 | 67 |
| CC(=O)C/C=C\Cl.CC(=O)O | 221 | 71 |
| CC(=O)CC(Cl)COC(C)=O | 267 | 2 |
| CC(=O)CC(C)(Cl)OC(C)=O | 287 | 4 |
| C=C(O)CC(CCl)OC(C)=O | 300 | 44 |
| CC(=O)OC(/C=C(/C)O)CCl | 301 | 41 |
| CC(=O)CC(=O)CCl.C[C]O | 449 | 337 |